[1,6] hydrogen shift, calculated reaction energy (electronic energies, gas phase; closed-shell steps only; from a machine-learned potential)

reaction energy in kJ/mol
CC(=O)CCC(C)([O-])O → C=C([O-])CCC(C)(O)O: -34 ± 2
CC(=O)OCC(C)([O-])O → C=C([O-])OCC(C)(O)O: -10 ± 2
C=C(O)/C(CC)=N\SS → CC/C(N=S=S)=C(/C)O: -7 ± 3
CC(=O)NCC(C)([O-])O → C=C([O-])NCC(C)(O)O: 34 ± 3
CC#CCC(C)([O-])O → [CH2-]C#CCC(C)(O)O: 36 ± 2
CC#COC#CC#N → C=C=C=[O+]/[C-]=C/C#N: 157 ± 9
CC#COC#C[C@H]1C[C@H]1C → C=C=C=[O+]/[C-]=C/[C@H]1C[C@H]1C: 166 ± 9
C/C=C(\C)C(=O)/C(O)=N\C → C=[N+]=C(O)/C([O-])=C(\C)CC: 166 ± 9